Calculated reaction energies (electronic energies, gas phase; relative to separate molecules; ±0.6 kcal/mol)

reactant: CC(=O)C=N.CC1CC1(N)N
product: CC(=O)[C@@H](N)N[C@@]1(N)C[C@H]1C
reaction energy: -19.0 kcal/mol

reactant: CC(=O)C=N.CC1CC1(N)N
product: C=CCC(N)(N)C(N)C(C)=O
reaction energy: -27.8 kcal/mol

reactant: C=C1CCCC(NC)S1
product: C/N=C/CCCC(C)=S
reaction energy: 8.9 kcal/mol

reactant: C=C1CCCC(NC)S1
product: C=C(S)CCC/C=N/C
reaction energy: 14.2 kcal/mol

reactant: C=C1CCCC(NC)S1
product: C=C(S)CCC/C=N\C
reaction energy: 17.6 kcal/mol

reactant: C=C1CCCC(NC)S1
product: CN/C=C/CCC(C)=S
reaction energy: 12.8 kcal/mol

reactant: C=C1CCCC(NC)S1
product: C=CCCCC(=S)NC
reaction energy: 0.2 kcal/mol

reactant: C=C1CCCC(NC)S1
product: C=C(CCC)S/C=N\C
reaction energy: 14.1 kcal/mol

reactant: C=C1CCCC(NC)S1
product: C=C(CCC)S/C=N/C
reaction energy: 14.8 kcal/mol